Calculated start, saddle point and product (electronic energies, gas phase; ±0.8 kcal/mol)

COC(O)(Cl)Cc1ccncc1 → COC(=O)Cc1ccncc1.Cl (loss of hydrogen chloride)

Start (Å)
C 1.43 -0.38 0.64
O 1.32 -1.59 -0.01
O 0.58 -0.32 1.69
C 0.56 -1.47 2.54
C 1.18 0.83 -0.25
Cl 3.19 -0.24 1.23
C -0.20 0.80 -0.84
C -0.46 0.16 -2.05
C -1.76 0.14 -2.54
N -2.80 0.70 -1.92
C -2.54 1.32 -0.77
C -1.28 1.40 -0.19
H 2.12 -1.75 -0.51
H -0.02 -1.18 3.41
H 1.57 -1.74 2.83
H 0.09 -2.31 2.03
H 1.94 0.83 -1.04
H 1.33 1.72 0.35
H 0.34 -0.32 -2.61
H -1.98 -0.36 -3.48
H -3.39 1.78 -0.27
H -1.14 1.91 0.75

Saddle point (Å), 16.0 kcal/mol above the start
C 1.13 -0.47 0.62
O 1.44 -1.63 0.13
O 0.56 -0.41 1.76
C 0.65 -1.59 2.61
C 1.06 0.77 -0.21
Cl 3.72 -0.35 0.82
C -0.31 0.81 -0.86
C -0.54 0.19 -2.08
C -1.82 0.24 -2.62
N -2.85 0.85 -2.05
C -2.62 1.45 -0.87
C -1.38 1.45 -0.24
H 2.44 -1.50 -0.05
H 0.21 -1.29 3.55
H 1.70 -1.84 2.72
H 0.10 -2.41 2.15
H 1.85 0.72 -0.95
H 1.22 1.63 0.44
H 0.25 -0.33 -2.60
H -2.02 -0.24 -3.58
H -3.46 1.95 -0.42
H -1.25 1.96 0.71

Product (Å), -12.8 kcal/mol from the start
C 1.01 -0.46 1.04
O 1.59 -1.47 0.69
O 0.25 -0.40 2.12
C 0.11 -1.63 2.84
C 1.03 0.84 0.28
Cl 3.35 -1.35 -1.86
C -0.17 0.90 -0.65
C -0.11 0.34 -1.92
C -1.25 0.38 -2.72
N -2.41 0.93 -2.34
C -2.45 1.46 -1.12
C -1.37 1.47 -0.24
H 2.63 -1.49 -0.79
H -0.54 -1.41 3.68
H 1.08 -1.98 3.18
H -0.34 -2.38 2.19
H 1.95 0.89 -0.30
H 0.99 1.66 0.98
H 0.80 -0.11 -2.29
H -1.22 -0.04 -3.72
H -3.39 1.90 -0.82
H -1.47 1.91 0.74

Changing bonds at start, saddle and product (Å; atoms numbered as listed): C1–Cl6 1.86, 2.60, 3.83; O2–H13 0.96, 1.02, 1.82; Cl6–H13 2.54, 1.93, 1.30